Substituent effects on [R]CC(CCO)C(=O)O (loss of carbon dioxide), calculated (electronic energies, gas phase; products apart; closed-shell steps only; lowest routes found; machine-learned potential)

R = cyclopropyl: O=C(O)C(CCO)CC1CC1 → O=C=O.OCCCCC1CC1

R,barrier / kcal/mol,reaction energy / kcal/mol
fluoro,75.8 ± 0.6,-5.1 ± 0.6
cyclopropyl,76.0 ± 0.4,-3.4 ± 0.4
dihydroxyboryl,79.1 ± 0.8,+1.9 ± 0.8
H,79.9 ± 0.3,-2.6 ± 0.3
methoxy,82.3 ± 0.4,-6.4 ± 0.4